[R]CC(CO)CC#C (loss of water): computed barriers against R (gas phase, no zero-point energy; products apart; closed-shell steps only; lowest routes found; ±3 kJ/mol)

R = chloromethyl: C#CCC(CO)CCCl → C#CCC(=C)CCCl.O

R,barrier relative to R = H / kJ/mol,reaction energy / kJ/mol
trifluoromethyl,-10,51
benzyl,0,47
chloromethyl,-2,51
H,0,46
dimethylphosphino,-6,41
(R = H: 312 kJ/mol)